Computed reactions and their energies (electronic energies, gas phase; closed-shell steps only; ±0.5 kcal/mol)

Start: FCC1=NNCC1
1. FCC1=CC[NH2+][N-]1; ΔE 39.0 kcal/mol  (hydrogen shift)
2. C=[NH+][N-]C(=C)CF; ΔE 37.7 kcal/mol  (ring opening)
3. F/C=C1\CCNN1; ΔE 15.4 kcal/mol  ([1,3] hydrogen shift)
4. C=CC(CF)N=N; ΔE 25.9 kcal/mol
5. FCC1CCN=N1; ΔE 2.6 kcal/mol  ([1,3] hydrogen shift)